Easiest reactions found, calculated (gas phase, no zero-point energy; products apart; closed-shell steps only; from a machine-learned potential, ±0.6 kcal/mol)

C=CCC(C)(NC)ON

| product | barrier (kcal/mol) | reaction energy (kcal/mol) | kind |
|---|---|---|---|
| C=CCC(=C)NC.NO | 55.2 | 18.2 |  |
| C[C@@H]1CN[C@@](C)(ON)C1 | 96.4 | -20.1 |  |